Computed reactions, easiest found (gas phase, no zero-point energy; products apart; from a machine-learned potential)

product, barrier, reaction energy (eV)

**CC=C=NCCl**
C=N/C(Cl)=C/C	1.87 ± 0.02	-0.41 ± 0.02  ([1,3] shift of a group)
[CH2-][N+]#CC(C)Cl	1.96 ± 0.02	0.82 ± 0.02  ([1,4] shift of a group)
C=NC#CC.Cl	2.38 ± 0.02	1.16 ± 0.02  (loss of hydrogen chloride)
C/C=C\N=C\Cl	3.07 ± 0.02	-0.45 ± 0.02  ([1,3] hydrogen shift)
CC#CNCCl	3.69 ± 0.02	0.44 ± 0.02

**O=C1C(=O)[C@H]2O[C@@]2(S)C1=S**
O=C1C=[O+]C(S)=C([S-])C1=O	1.32 ± 0.09	0.49 ± 0.09  (ring opening)
O=C1C(=O)C(O)C(=S)C1=S	1.80 ± 0.03	-0.48 ± 0.09
O=C(C([O-])=C=[SH+])C1OC1=S	2.70 ± 0.03	2.33 ± 0.03
O=C1C=[O+]C([S-])C(=S)C1=O	2.96 ± 0.03	1.58 ± 0.09
O=C1C(=S)C2(S)OC2=C1O	3.58 ± 0.03	2.79 ± 0.03  ([1,3] hydrogen shift)

**N/C=N/C=C1/COOSC1**
N/C=N/C=C(/C[O-])C[S+]=O	0.32 ± 0.03	0.08 ± 0.09  (ring opening)
N=CN/C=C1/COOSC1	2.24 ± 0.03	0.15 ± 0.03  ([1,3] hydrogen shift)

**CN/N=C\C(C)=O**
C/N=N/C=C(/C)O	0.36 ± 0.02	0.23 ± 0.02  ([1,5] hydrogen shift)
CNN=C=C(C)O	3.43 ± 0.02	1.38 ± 0.02  ([1,3] hydrogen shift)
CN[NH+]=C=C(C)[O-]	3.61 ± 0.02	1.72 ± 0.02  ([1,2] hydrogen shift)
CO/C(C)=C\N=N	3.76 ± 0.02	0.96 ± 0.02  ([1,5] shift of a group)